Loss of ethylene: 12 computed examples (electronic energies, gas phase; closed-shell steps only)

(barrier; kcal/mol)
CCC(O)N=O>>C=C.O/C=N/O  47.8 ± 0.4
CCOC(=O)/C(C)=C\N>>C/C(=C/N)C(=O)O.C=C  54.3 ± 0.6
CC#CC(C)(O)CC>>C=C.CC=C=C(C)O  59.6 ± 0.3
C/C=C(\C)C(C)(CC)SC>>C=C.CC/C(C)=C(/C)SC  59.6 ± 0.7
CCC(C)/C(C)=C(\S)Cl>>C/C=C(\C)C(S)Cl.C=C  60.7 ± 0.6
CCC/C(=C\F)C(C)O>>C=C.C=C(CF)C(C)O  63.4 ± 0.6
C=C(CCC)OCCO>>C=C.C=C(C)OCCO  63.8 ± 0.4
CCC(Br)CN(C)CC>>C=C.CCC(Br)CNC  70.5 ± 0.6
C=C(COCC)C(C)=C=O>>C=C.C=C(CO)C(C)=C=O  76.1 ± 0.4
CCN(C)[SiH](O)CC>>C=C.CCN(C)[SiH2]O  83.0 ± 0.6
C=C[C@@](C)(O)CC[C@@H](C)OC>>C=C.COC(C)CCC(C)=O  85.8 ± 0.5
CCCC(C)(CBr)NC>>C=C.CNC(C)(C)CBr  96.3 ± 2.1